Calculated barriers (gas phase, no zero-point energy; relative to separate molecules; closed-shell steps only; machine-learned potential)

{
 "reactant": "Cl.FC(F)CBr",
 "reactions_kcal_mol": [
  {
   "product": "F.FC(Br)CCl",
   "barrier": 51.6,
   "error": 0.5
  }
 ]
}

* * *

{
 "reactant": "C=C(C)CBr.Cl",
 "reactions_kcal_mol": [
  {
   "product": "CC(C)(Cl)CBr",
   "barrier": 35.8,
   "error": 0.5,
   "type": "addition"
  },
  {
   "product": "CC(CCl)CBr",
   "barrier": 43.7,
   "error": 0.4,
   "type": "addition"
  },
  {
   "product": "C=C(C)Cl.CBr",
   "barrier": 88.1,
   "error": 0.4
  },
  {
   "product": "C.C=C(Cl)CBr",
   "barrier": 90.0,
   "error": 0.4
  }
 ]
}

* * *

{
 "reactant": "Cl.O=C(O)CBr",
 "reactions_kcal_mol": [
  {
   "product": "OC(O)(Cl)CBr",
   "barrier": 27.0,
   "error": 0.4,
   "type": "addition"
  },
  {
   "product": "O.O=C(Cl)CBr",
   "barrier": 31.3,
   "error": 0.4
  },
  {
   "product": "CBr.O=C(O)Cl",
   "barrier": 77.8,
   "error": 0.6
  }
 ]
}

* * *

{
 "reactant": "Cl.N#CCBr",
 "reactions_kcal_mol": [
  {
   "product": "N=C(Cl)CBr",
   "barrier": 37.8,
   "error": 0.3,
   "type": "addition"
  },
  {
   "product": "ClN[C]CBr",
   "barrier": 47.8,
   "error": 0.4,
   "type": "addition"
  },
  {
   "product": "Br.N#CCCl",
   "barrier": 65.5,
   "error": 0.4
  }
 ]
}

* * *

{
 "reactant": "CCBr.Cl",
 "reactions_kcal_mol": [
  {
   "product": "Br.CCCl",
   "barrier": 57.2,
   "error": 0.3
  },
  {
   "product": "ClCCBr.[H][H]",
   "barrier": 86.3,
   "error": 0.3
  },
  {
   "product": "CC(Cl)Br.[H][H]",
   "barrier": 92.9,
   "error": 0.4
  },
  {
   "product": "C.ClCBr",
   "barrier": 93.1,
   "error": 0.3
  },
  {
   "product": "CBr.CCl",
   "barrier": 94.5,
   "error": 0.3
  }
 ]
}

* * *

{
 "reactant": "Cl.NCCBr",
 "reactions_kcal_mol": [
  {
   "product": "ClCCBr.N",
   "barrier": 56.1,
   "error": 0.4
  }
 ]
}

* * *

{
 "reactant": "C#N.CC(=O)CBr",
 "reactions_kcal_mol": [
  {
   "product": "C/C(=C\\Br)OC=N",
   "barrier": 39.0,
   "error": 0.5,
   "type": "addition"
  },
  {
   "product": "C=C(CBr)OC=N",
   "barrier": 39.3,
   "error": 0.5,
   "type": "addition"
  },
  {
   "product": "C/C(=C/Br)OC=N",
   "barrier": 40.0,
   "error": 0.5,
   "type": "addition"
  },
  {
   "product": "CC1(Br)CN=CO1",
   "barrier": 47.0,
   "error": 0.5
  }
 ]
}

* * *

{
 "reactant": "C#N.CBr",
 "reactions_kcal_mol": [
  {
   "product": "C/N=C\\Br",
   "barrier": 72.8,
   "error": 0.5
  },
  {
   "product": "Br.CC#N",
   "barrier": 79.9,
   "error": 2.0
  },
  {
   "product": "N=CCBr",
   "barrier": 81.0,
   "error": 2.0,
   "type": "addition"
  }
 ]
}